Calculated relative energies of isomers, kJ/mol (gas phase, no zero-point energy; best shapes found; machine-learned potential)

| isomer | energy |
|---|---|
| CC(C=O)C1CC1 | 0 |
| C=C/C=C(\C)CO | 4 ± 1 |
| C=CCC(=C)CO | 26 ± 1 |
| C=C(CO)C1CC1 | 51 ± 1 |
| CC1(C2CC2)CO1 | 75 ± 1 |

---

| isomer | energy |
|---|---|
| N/C=C\C=C/c1ccc(C(F)(F)F)cc1 | 0 |
| N[C@H]1C=CC=C2C=CC(C(F)(F)F)=C[C@@H]21 | 51 ± 4 |
| N[C]C/C=C\c1ccc(C(F)(F)F)cc1 | 158 ± 4 |

---

| isomer | energy |
|---|---|
| C=C(C=O)CCC | 0 |
| C=CC1CCCO1 | 30 ± 1 |
| C=C=COC(C)C | 135 ± 1 |
| C=C=COCCC | 147 ± 1 |

---

| isomer | energy |
|---|---|
| O=C1CNC1(Cl)Cl | 0 |
| C=[NH+]/C(Cl)=C(/[O-])Cl | 4 ± 2 |
| OC12CN1C2(Cl)Cl | 121 ± 2 |
| ClC1(Cl)OC12CN2 | 151 ± 2 |

---

| isomer | energy |
|---|---|
| C=C/C=C(\CCC(C)=O)SC | 0 |
| C/C=C/C(=C/CC(C)=O)SC | 0 |
| CS/C(=C\CC(C)=O)C1CC1 | 43 ± 3 |

---

| isomer | energy |
|---|---|
| C=C(C)/C(C#N)=C\OC(C)=O | 0 |
| CC(=O)CC/C=C(\C#N)C=O | 4 ± 3 |
| CC(=O)O/C=C(/C#N)C1CC1 | 42 ± 3 |